Retro-[4+2] cycloaddition, calculated reaction energy (gas phase, electronic energies; products apart; closed-shell steps only; from a machine-learned potential)

reaction energy in kJ/mol
CCC1=C=CN(C)C(=S)O1 | CCC#C/C=N/C.O=C=S | -89 ± 3
CCSNC1(Cl)N=COCO1 | C=O.CCSN/C(Cl)=N/C=O | +73 ± 3
CC1=C=C[C@@H](O)[C@H](C)O1 | CC#C/C=C/O.CC=O | -9 ± 2
CC1=N[C@@H]2C=N[C@@]1(C)C2=O | C#N.CC1=C(C)C(=O)C=N1 | +68 ± 3
CCC1=NCCSC1 | C=NC(=C)CC.C=S | +202 ± 2
CC1(C)COC=CO1 | C=C(C)C.O=CC=O | +81 ± 1
C=C1CNN(CN)C(C)=C1Cl | C=C=C(Cl)/C(C)=N/CN.C=N | +143 ± 3
O=C1C=CCN=C1 | C#N.C=CC=C=O | +128 ± 2
CC1CC(P)=COC1=O | C=C(P)C=O.CC=C=O | +192 ± 3
CN1C=CNC(CO)=C1 | C#CCO.C/N=C/C=N | +197 ± 3